[R]NCC(=O)O: calculated barriers against R (gas phase, no zero-point energy; closed-shell steps only; lowest routes found; ±0.6 kcal/mol)

R = hydroxy: O=C(O)CNO → ON1CC1(O)O

barrier, kcal/mol
N#CNCC(=O)O → N#CN1CC1(O)O: 54.0
C#CNCC(=O)O → C#CN1CC1(O)O: 58.0
O=C(O)CNC(F)(F)F → OC1(O)CN1C(F)(F)F: 60.6
O=C(O)CNC(=O)O → O=C(O)N1CC1(O)O: 60.9
O=C(O)CNc1ccco1 → OC1(O)CN1c1ccco1: 61.0
O=C(O)CNc1cccs1 → OC1(O)CN1c1cccs1: 61.4
O=C(O)CNBr → OC1(O)CN1Br: 61.4
CC(=O)NCC(=O)O → CC(=O)N1CC1(O)O: 61.5
O=C(O)CNCl → OC1(O)CN1Cl: 61.8
CSNCC(=O)O → CSN1CC1(O)O: 63.8
O=C(O)CNF → OC1(O)CN1F: 64.9
O=C(O)CNB(O)O → OB(O)N1CC1(O)O: 65.6
O=C(O)CNS → OC1(O)CN1S: 65.7
C[Si](C)(C)NCC(=O)O → C[Si](C)(C)N1CC1(O)O: 66.9
CP(C)NCC(=O)O → CP(C)N1CC1(O)O: 66.9
O=C(O)CNCCl → OC1(O)CN1CCl: 67.1
CN(C)NCC(=O)O → CN(C)N1CC1(O)O: 67.4
CC(C)(C)NCC(=O)O → CC(C)(C)N1CC1(O)O: 69.2
O=C(O)CNC1CC1 → OC1(O)CN1C1CC1: 69.4
O=C(O)CNO → ON1CC1(O)O: 70.2
NNCC(=O)O → NN1CC1(O)O: 70.8